Isomers by computed energy, eV (electronic energies, gas phase; best shapes found; machine-learned potential)

isomer,energy
C=CC(=S)/N=C\F,0.00
F/C=N\C1=CCS1,0.23 ± 0.02
FC/N=C1\C=CS1,0.45 ± 0.02
FC=[N+]=C=CC[S-],2.93 ± 0.09